Computed reactions and their energies (electronic energies, gas phase; products apart; machine-learned potential, ±0.6 kcal/mol)

Reactions of C=C(F)C(Cl)(CO)CCl

| product | reaction energy (kcal/mol) |
|---|---|
| C/C(F)=C(\Cl)CCl.C=O | 17.7 |
| C/C(F)=C(/Cl)CCl.C=O | 18.7 |
| C=C(F)/C(=C/Cl)CO.Cl | 14.1 |
| C=C(F)/C(=C\O)CCl.Cl | 7.1 |
| C=C(F)/C(=C\Cl)CO.Cl | 17.6 |
| OC[C@@]1(CCl)C[C@]1(F)Cl | 7.8 |
| C=C(F)C(C=O)CCl.Cl | 7.0 |
| C[C@@]1(F)OC[C@]1(Cl)CCl | -4.8 |
| C=C(F)C(Cl)(Cl)CCO | 4.2 |
| F[C@@H]1COC[C@]1(Cl)CCl | -9.0 |
| C=C(F)C(Cl)CCl.C=O | 20.1 |


Reactions of NC(=O)C(O)C(O)O

| product | reaction energy (kcal/mol) |
|---|---|
| NC(=O)C(O)C=O.O | 13.1 |
| N[C@@]1(O)O[C@@H](O)[C@H]1O | 26.9 |
| N=C(O)C(O)C(O)O | 15.5 |
| N.O=CC(O)O.[C-]#[O+] | 37.8 |
| N/C(O)=C(\O)C(O)O | 27.8 |


Reactions of FC1(Cl)CCC=C=C(Cl)[SiH2]1

| product | reaction energy (kcal/mol) |
|---|---|
| FC1(Cl)CCC=C=C1[SiH2]Cl | -20.2 |
| Cl.FC1=CCC=C=C(Cl)[SiH2]1 | 18.1 |
| F[C@@]1(Cl)[SiH2]C(Cl)=C[C@@H]2C[C@H]21 | 7.4 |
| Cl.FC1=[SiH]C(Cl)=C=CCC1 | 41.5 |
| ClC1=C=CCCC(Cl)=[SiH]1.F | 31.9 |